Calculated barriers (electronic energies, gas phase; relative to separate molecules)

# Br.FC(F)(F)c1ccc(C2=CC2)cc1

| product | barrier (kcal/mol) |
|---|---|
| FC(F)(F)c1ccc(C2(Br)CC2)cc1 | 19.9 ± 2.2 |
| FC(F)(F)c1ccc([C@@H]2C[C@H]2Br)cc1 | 34.5 ± 1.0 |
| FC(F)(F)C1(Br)C=CC(C2=CC2)=CC1 | 49.6 ± 1.0 |
| FC(F)(F)C1=C[C@@H](Br)[C@H](C2=CC2)C=C1 | 52.2 ± 1.0 |

---

# Br.CS(=O)(=O)C1=CC1

| product | barrier (kcal/mol) |
|---|---|
| CS(=O)(O)=C1CC1Br | 12.7 ± 0.6 |
| C=C(CBr)S(C)(=O)=O | 25.0 ± 0.6 |
| BrC1=CC1.CS(=O)O | 36.9 ± 0.6 |
| CBr.O=S(O)C1=CC1 | 63.1 ± 0.6 |

---

# Br.C1=C(C2CCC2)C1

| product | barrier (kcal/mol) |
|---|---|
| BrC1(C2CCC2)CC1 | 20.5 ± 0.6 |
| BrC/C=C\C1CCC1 | 24.9 ± 0.6 |
| Br[C@@H]1C[C@H]1C1CCC1 | 30.9 ± 0.6 |
| CCC(CBr)C1=CC1 | 63.1 ± 0.6 |

---

# Br.CC(C)(C)C1=CC1

| product | barrier (kcal/mol) |
|---|---|
| Br.CC1(C)CC12CC2 | 20.9 ± 0.6 |
| C.CC(C)=C1CC1Br | 62.4 ± 0.6 |

---

# Br.COC(=O)C1=CC1

| product | barrier (kcal/mol) |
|---|---|
| COC(O)(Br)C1=CC1 | 16.1 ± 0.6 |
| C=C(CBr)C(=O)OC | 24.9 ± 2.1 |
| CO.O=C(Br)C1=CC1 | 26.0 ± 0.6 |
| COC(=O)[C@@H]1C[C@H]1Br | 31.9 ± 0.6 |

---

# Br.C=C(C)C1=CC1

| product | barrier (kcal/mol) |
|---|---|
| CC(CBr)=C1CC1 | 16.1 ± 0.5 |
| C=C(C)C1(Br)CC1 | 19.0 ± 2.1 |
| CC(C)(Br)C1=CC1 | 25.7 ± 0.6 |
| CC=C=C(C)CBr | 29.1 ± 0.5 |
| C=C(C)[C@@H]1C[C@H]1Br | 33.5 ± 0.5 |
| CC(CBr)C1=CC1 | 41.4 ± 0.5 |

---

# Br.CN(C)C1=CC1

| product | barrier (kcal/mol) |
|---|---|
| CN(C)C1(Br)CC1 | -5.1 ± 0.5 |
| C[NH+](C)[C-]1CC1Br | 12.4 ± 0.5 |

---

# Br.ClC1=CC1

| product | barrier (kcal/mol) |
|---|---|
| Cl/C=C/CBr | 22.8 ± 0.3 |
| ClC1(Br)CC1 | 24.9 ± 0.4 |